Isomers, calculated energies in kcal/mol (gas phase, no zero-point energy; best shapes found; machine-learned potential)

| isomer | energy |
|---|---|
| C=C1C[Si](C)(Cl)C1=S | 0.0 |
| C=C1C[C@]2(Cl)S[Si@]12C | 31.5 ± 0.6 |
| C=C1C[Si]1(C)C(=S)Cl | 55.2 ± 0.6 |
| C=C(CCl)[Si](C)=C=S | 62.8 ± 2.1 |

| isomer | energy |
|---|---|
| OC1CC/C(=C/Br)C1 | 0.0 |
| C=C(CBr)CCC=O | 7.1 ± 0.6 |
| C/C(=C\Br)CCC=O | 7.9 ± 0.6 |